Computed activation energies (gas phase, electronic energies; closed-shell steps only)

C=NC(=O)Cc1ccco1

| product | barrier (kcal/mol) | kind |
|---|---|---|
| C=C1OC=CC1CN=C=O | 29.2 ± 0.7 | [3,3] sigmatropic shift |
| C#N.O=CCc1ccco1 | 78.1 ± 0.7 | loss of hydrogen cyanide |
| C1=C2CC3=NC[C@@H](O2)[C@@H]1O3 | 88.2 ± 0.7 |  |

CCCC(=O)/N=C/c1ccncc1

| product | barrier (kcal/mol) | kind |
|---|---|---|
| CCC1O/C1=N/Cc1ccncc1 | 71.3 ± 0.9 |  |

C=NC(=O)CC1CO1

| product | barrier (kcal/mol) | kind |
|---|---|---|
| C=NC(=O)/C=C/CO | 55.7 ± 0.6 |  |
| C=NC(=O)/C=C\CO | 56.3 ± 0.6 |  |
| C=C1CO1.CN=C=O | 57.6 ± 0.6 |  |
| C=[NH+]/C([O-])=C/C1CO1 | 61.8 ± 0.6 | [1,3] hydrogen shift |
| C=NC(=O)CC(C)=O | 61.8 ± 2.1 |  |
| C=NC(=O)CCC=O | 62.3 ± 2.1 |  |
| C=N/C(O)=C/C1CO1 | 70.2 ± 0.6 | [1,3] hydrogen shift |